Isomers by computed energy, kcal/mol (gas phase, electronic energies; best shapes found; machine-learned potential, ±0.6 kcal/mol)

NC(=O)C1N=C(N)PN1  0.0
N=C1NC(C(N)=O)NP1  7.0
NC(=O)C1NP=C(N)N1  9.9
N=C(O)C1N=C(N)PN1  15.8
N=C=NC(NP)C(N)=O  26.1
NC(=O)C1N=[PH]=C(N)N1  26.8
[NH-]C1=NC(C(N)=O)[NH+]=[PH2]1  40.0

---

C=CC(O)(C=O)C(=O)F  0.0
C[C@@H]1O[C@@]1(C=O)C(=O)F  9.5
O=C(F)[C@]1(O)C=C[C@H]1O  10.1
O=C(F)[C@]12O[C@H]1C[C@H]2O  22.9
O=CCC1[OH+]/C1=C(/[O-])F  63.7

---

O=C(O)CCB(O)O  0.0
OB1CCC(O)(O)O1  10.4
OB(O)CC=C(O)O  27.1

---

CC[C@]1(C)C(=O)O[C@@H](O)[C@@H]1C  0.0
CCC(C)(C/C=C\O)C(=O)O  11.9
C=CC(O)O/C(O)=C(\C)CC  45.9

---

CC1CC(=N)NC1=O  0.0
CC1CC(N)=NC1=O  2.9
CC1=C(O)N=C(N)C1  20.3
CC1C=C(N)N=C1O  21.4
CC(C)C(=O)N=C=N  26.4
C=CCC(N)N=C=O  29.2
C=C(N)/N=C1/OC1C  65.9

---

C=C(N)CC(=O)NC  0.0
CNC1C=C(N)CO1  22.7
C/N=C/C=C(/N)CO  23.8
C=C(N)CO/C=N/C  29.9

---

C[C@H]1C[C@@H](C(=O)O)CC1(F)F  0.0
O=C(O)[C@H]1CCC[C@H]1C(F)F  5.0
C=CCC(CC(F)F)C(=O)O  22.7
C[C@H]1C[C@H](C(=O)O)[C@@H]1C(F)F  22.9
CC1CC(CC(F)F)=C(O)O1  33.3
C=CCC(CC(F)F)=C(O)O  43.8

---

C=C/C(=N/OC)OCOC  0.0
C=C=C(NOC)OCOC  32.2
C=C1C(OCOC)N1OC  39.4

---

CO[C@]12BO[C@@H]1CCCC2  0.0
BC1(OC)CCCCC1=O  15.6
BC1(OC)CCCC=C1O  26.1

---

C=C1CC(CCC(=O)O)C(=O)O1  0.0
C#CCC(CCC(=O)O)C(=O)O  22.8
O=C(O)C1C=C=CC(O)(O)CC1  43.1
C#CCC1CC=C(O)OC1(O)O  51.9
O=C(O)CC[C@H]1C=C=CO[C@H]1O  66.3